Calculated reactions (electronic energies, gas phase; products apart; from a machine-learned potential, ±0.6 kcal/mol)

reactant: C[C@H]([SH:1])[O:2][C@@H](C)[BH:3]O
product: CC1[S:1][BH-:3](O)C(C)[OH+:2]1
bonds: broken S1–H4; formed S1–B3, O2–H4
barrier: 34.9 kcal/mol
reaction energy: 21.6 kcal/mol

reactant: C[C@@H](BO)[O:3][C@H:1](C)[SH:2]
product: CC(BO)[OH:3].C[CH:1]=[S:2]
bonds: broken C1–O3, S2–H4; formed O3–H4
barrier: 40.7 kcal/mol
reaction energy: 16.9 kcal/mol

reactant: C[C@@H](O[C@@H:2](C)[BH:3]O)[SH:1]
product: CC(O[CH2:2]C)[S:1][BH:3]O
bonds: broken S1–H4, C2–B3; formed S1–B3, C2–H4
barrier: 46.8 kcal/mol
reaction energy: -19.3 kcal/mol

reactant: C[C@H](S)O[C@@H:1]([CH3:2])[BH:3]O
product: CC(S)O[CH:1]=[CH2:2].O[BH2:3]
bonds: broken C1–B3, C2–H4; formed B3–H4
barrier: 56.2 kcal/mol
reaction energy: 34.1 kcal/mol

reactant: C[C@H:1]([SH:2])[O:3][C@@H:4](C)[BH:5][OH:6]
product: C[CH2:4][B:5]=[O:6].C[CH:1]=[O:3].[SH2:2]
bonds: broken C1–S2, O3–C4, B5–H7, O6–H8; formed S2–H8, C4–H7
barrier: 67.0 kcal/mol
reaction energy: 5.3 kcal/mol

reactant: C[C@@H](BO)[O:3][C@@H:2](S)[CH3:1]
product: CC(BO)[OH:3].S[CH:2]=[CH2:1]
bonds: broken C1–H4, C2–O3; formed O3–H4
barrier: 72.7 kcal/mol
reaction energy: 19.6 kcal/mol

* * *

reactant: NCC(/N=C(/NO)[OH:2])=[O:1]
product: NC/C(=N/C(NO)=[O:2])[OH:1]
bonds: broken O2–H3; formed O1–H3
barrier: 2.0 kcal/mol
reaction energy: -3.6 kcal/mol

reactant: NCC(=O)/[N:1]=C(\O)[NH:2]O
product: NCC(=O)[NH:1]/C(O)=[N:2]/O
bonds: broken N2–H3; formed N1–H3
barrier: 45.6 kcal/mol
reaction energy: -3.6 kcal/mol

* * *

reactant: CSC(=C=[NH:1])C1=[N:2]CCCC1
product: CS/C(C#[N:1])=C1\CCCC[NH:2]1
bonds: broken N1–H3; formed N2–H3
barrier: 25.1 kcal/mol
reaction energy: -25.6 kcal/mol

reactant: CSC(C1=[N:3]CCCC1)=[C:1]=[NH:2]
product: CSc1c2[n:3]([n:2][cH:1]1)CCCC2
bonds: broken N2–H4; formed C1–H4, N2–N3
barrier: 65.9 kcal/mol
reaction energy: -28.6 kcal/mol

reactant: C(=C(C1=NCCCC1)[S:2][CH3:1])=[NH:3]
product: C(C(C1=NCCCC1)=[S:2])#[N:3].[CH4:1]
bonds: broken C1–S2, N3–H4; formed C1–H4
barrier: 69.8 kcal/mol
reaction energy: -2.6 kcal/mol